[R]CN=C=S with hydrogen cyanide ([2+2] cycloaddition): calculated barriers against R (electronic energies, gas phase; relative to separate molecules; lowest routes found; from a machine-learned potential, ±0.5 kcal/mol)

R = chloro: C#N.S=C=NCCl → ClC/N=C1\N=CS1

| R | barrier relative to R = H (kcal/mol) | reaction energy (kcal/mol) |
|---|---|---|
| H | 0.0 | 10.9 |
| mercapto | 0.3 | 10.1 |
| chloro | 1.1 | 10.3 |
| bromo | 1.1 | 10.2 |
| difluoromethyl | 5.9 | 9.2 |
(R = H: 47.5 kcal/mol)